Computed reactions and barriers (gas phase, electronic energies; reactants and products apart; from a machine-learned potential)

reactant: CO[C@H]([C@H]([SH:1])[N:2]=O)[C@@H](C)O
product: CO[C@H]([C@H]([S-:1])[NH+:2]=O)[C@@H](C)O
bonds: broken S1–H3; formed N2–H3
reaction energy: 14.9 ± 0.7 kcal/mol
barrier: 26.1 ± 0.7 kcal/mol

reactant: CO[C@@H:1]([C@@H](C)O)[C@@H:2](N=O)[SH:3]
product: CO[CH2:1]C(C)O.O=N[CH:2]=[S:3]
bonds: broken C1–C2, S3–H4; formed C1–H4
reaction energy: 24.0 ± 2.1 kcal/mol
barrier: 79.0 ± 0.8 kcal/mol

reactant: CO[C@H:1]([C@H](S)N=O)[C@@H:2](C)[OH:3]
product: CO[CH2:1]C(S)N=O.C[CH:2]=[O:3]
bonds: broken C1–C2, O3–H4; formed C1–H4
reaction energy: 14.0 ± 0.7 kcal/mol
barrier: 92.0 ± 0.7 kcal/mol


reactant: C(P1CCC1)#[CH:2].C/N=[N:1]/CNC
product: C[N-][N:1](CNC)[CH:2]=C=[P+]1CCC1
bonds: formed N1–C2
reaction energy: 14.4 ± 0.8 kcal/mol
barrier: 29.7 ± 0.9 kcal/mol

reactant: C#C[P:2]1CC[CH2:3]1.C/N=N/C[NH:1]C
product: C#C[P:2](CC[CH3:3])[N:1](C)C/N=N/C
bonds: broken N1–H4, P2–C3; formed N1–P2, H4–C3
reaction energy: -27.4 ± 0.8 kcal/mol
barrier: 42.4 ± 0.8 kcal/mol


reactant: C1=[CH:1]O[SiH2][CH2:2]1.ON1C[C:3]1=[S:4]
product: ON1C[C@:3]1([C@@H:1]1C=[CH:2][SiH2]O1)[SH:4]
bonds: broken C2–H5; formed C1–C3, H5–S4
reaction energy: -30.6 ± 0.7 kcal/mol
barrier: 22.2 ± 0.7 kcal/mol

reactant: C1=[CH:1]O[SiH2][CH2:2]1.ON1C[C:3]1=[S:4]
product: ON1C[C@@H:3]1[S:4][C@@H:1]1C=[CH:2][SiH2]O1
bonds: broken C2–H5; formed C1–S4, H5–C3
reaction energy: -27.3 ± 0.7 kcal/mol
barrier: 22.3 ± 0.7 kcal/mol

reactant: C1[SiH2]O[CH:2]=[CH:1]1.S=C1CN1[OH:3]
product: S=C1CN1[O:3][CH:2]1O[SiH2]C[CH2:1]1
bonds: broken O3–H4; formed C1–H4, C2–O3
reaction energy: -23.8 ± 0.7 kcal/mol
barrier: 34.4 ± 0.7 kcal/mol